Isomers by computed energy, kcal/mol (gas phase, no zero-point energy; best shapes found; machine-learned potential, ±0.6 kcal/mol)

isomer,energy
C=NC(=C)C(C)(C)C,0.0
CC(C)(C)C1=NCC1,0.1
CC(C)(C)C1=[NH+][CH-]C1,44.1

---

isomer,energy
COC1=C(C)CNC1=S,0.0
CC(=S)C(=O)C1(C)CN1,21.7
COC(=C=S)C1(C)CN1,54.7